Loss of hydrogen sulfide, calculated (gas phase, no zero-point energy; products apart; closed-shell steps only)

(reaction energy, barrier; kcal/mol)
NC(=C=O)/C(SS)=C(\P)S>>NC(=C=O)C(=S)C(P)=S.S  16.7 ± 0.7  34.9 ± 0.7
NC1(S)CC2=C1COC2>>N=C1CC2=C1COC2.S  13.2 ± 0.6  38.4 ± 0.6
COC(C)C(=N)S>>COC(C)C#N.S  9.5 ± 0.5  59.5 ± 0.5
CN[C@@H]1CCC[C@@](S)(CF)C1>>CNC1CCC=C(CF)C1.S  19.7 ± 0.8  73.0 ± 0.8
C=C(C)C(CC)CCCS>>C=CCC(CC)C(=C)C.S  20.1 ± 0.7  76.8 ± 0.7
SCC1CC=NN1>>C=C1CC=NN1.S  17.5 ± 0.5  78.0 ± 2.1